Calculated relative energies of isomers, kJ/mol (gas phase, electronic energies; best shapes found; from a machine-learned potential, ±3 kJ/mol)

| isomer | energy |
|---|---|
| CC(=N/N)/C(F)=C(/C)O | 0 |
| CC1=NN[C@]1(F)[C@@H](C)O | 51 |
| C/C(N=N)=C(/F)C(C)O | 62 |
| C[C@H](N=N)[C@@]1(F)O[C@H]1C | 92 |

| isomer | energy |
|---|---|
| C=CC(S)CC(=O)Cl | 0 |
| C=CC(Cl)CC(O)=S | 8 |
| C=C[C@H]1C[C@](O)(Cl)S1 | 53 |
| C[C@H]1O[C@]2(Cl)C[C@H]1S2 | 62 |